Isomers, calculated energies in kJ/mol (gas phase, electronic energies; best shapes found; from a machine-learned potential, ±2 kJ/mol)

isomer,energy
CC(=N)/C=C/CBr,0
C/C(N)=C/C=C\Br,4
C/C(N)=C\C=C/Br,6
C=C/C=C(/N)CBr,12
C=C(N)/C=C/CBr,12
NC1=CC(CBr)C1,44